Easiest reactions found, calculated (gas phase, electronic energies; reactants and products apart; from a machine-learned potential, ±3 kJ/mol)

**C=P.CC(Cl)C(N)=O**
* CPOC(=N)C(C)Cl, activation energy 76 kJ/mol, reaction energy -89 kJ/mol
* CPO/C(N)=C(\C)Cl, activation energy 106 kJ/mol, reaction energy -45 kJ/mol
* CC(Cl)C(=O)PCN, activation energy 161 kJ/mol, reaction energy -13 kJ/mol
* C=PO[C@@H](N)[C@H](C)Cl, activation energy 177 kJ/mol, reaction energy -48 kJ/mol
* C/C(Cl)=C(\N)OCP, activation energy 177 kJ/mol, reaction energy +60 kJ/mol

* * *

**C=P.ClCCc1cccs1**
* ClCC[C@@]12C=C[C@@H](CP1)S2, activation energy 71 kJ/mol, reaction energy -71 kJ/mol
* C=[PH](Cl)CCc1cccs1, activation energy 176 kJ/mol, reaction energy -84 kJ/mol
* ClPCCCc1cccs1, activation energy 252 kJ/mol, reaction energy -183 kJ/mol

* * *

**C=CCCCl.C=P**
* CPC/C=C/CCl, activation energy 79 kJ/mol, reaction energy -128 kJ/mol
* PCC/C=C/CCl, activation energy 88 kJ/mol, reaction energy -106 kJ/mol
* C=PCCCCCl, activation energy 107 kJ/mol, reaction energy -116 kJ/mol

* * *

**C=P.COC(=O)C(C)Cl**
* CO/C(OPC)=C(/C)Cl, activation energy 120 kJ/mol, reaction energy -26 kJ/mol
* CO[C@@]1([C@@H](C)Cl)CPO1, activation energy 148 kJ/mol, reaction energy -64 kJ/mol
* C=PO[C@@H](OC)[C@H](C)Cl, activation energy 198 kJ/mol, reaction energy -56 kJ/mol
* C=POC.CC(Cl)C=O, activation energy 210 kJ/mol, reaction energy +6 kJ/mol
* COCPC(=O)C(C)Cl, activation energy 219 kJ/mol, reaction energy -12 kJ/mol
* CCPOC(=O)C(C)Cl, activation energy 233 kJ/mol, reaction energy -176 kJ/mol